Calculated reactions (electronic energies, gas phase; from a machine-learned potential, ±0.5 kcal/mol)

{
  "reactant": "COC1=C2C(=O)C2C(=O)C1",
  "reactions_kcal_mol": [
    {
      "product": "COC1=CC(=O)C2C(O)=C12",
      "barrier": 51.8,
      "type": "[1,5] hydrogen shift"
    },
    {
      "product": "COC1=C=C(C=O)C(=O)C1",
      "barrier": 58.5
    }
  ]
}

{
  "reactant": "CN1N=C=NC(CCl)S1",
  "reactions_kcal_mol": [
    {
      "product": "C/N=N/C#N.S=CCCl",
      "barrier": 11.5,
      "type": "retro-[4+2] cycloaddition"
    }
  ]
}